Isomers by computed energy, kJ/mol (gas phase, no zero-point energy; best shapes found)

C#C[C@@]1(N)CC[C@H](SC)CO1 < C=C=C(N)CCC(C=O)SC < C#CC(=N)OCC(CC)SC < C#CC(=N)CCC(CO)SC
0, 2 ± 3, 31 ± 3, 32 ± 3

C=C1C=NN=C1SN=O < [O-]N1CC2=CN=NC2=[S+]1 < C=C1[C]NN=C1SN=O < CC1=C=NN=C1SN=O
0, 59 ± 9, 113 ± 3, 254 ± 3